Lowest calculated barriers found (gas phase, electronic energies; products apart; closed-shell steps only)

C[C@@]1(O)O[C@@H](Br)ON1C(N)=O
  CC(=O)OC(Br)O/N=C(\N)O   activation energy 22.2 ± 0.8 kcal/mol   reaction energy 4.4 ± 0.8 kcal/mol
  C[C@@]1(O)O[C@@H](Br)ON1C(=N)O   activation energy 50.5 ± 0.8 kcal/mol   reaction energy 18.4 ± 0.8 kcal/mol
  C[C@]1(O)NO[C@H](Br)O1.N=C=O   activation energy 55.0 ± 0.8 kcal/mol   reaction energy 16.1 ± 0.8 kcal/mol
  CC(=O)N(OC(O)Br)C(N)=O   activation energy 55.2 ± 0.8 kcal/mol   reaction energy -6.2 ± 0.8 kcal/mol

CCC(C)=C=C=C(C)N
  C=C(N)C#CC(C)CC   activation energy 58.2 ± 0.7 kcal/mol   reaction energy -4.8 ± 0.6 kcal/mol
  C=C([NH3+])[C-]=C=C(C)CC   activation energy 76.6 ± 0.7 kcal/mol   reaction energy 58.3 ± 0.6 kcal/mol

N=C(N)CN(S)S
  NC1(N)CN(S)S1   activation energy 21.6 ± 0.5 kcal/mol   reaction energy 7.8 ± 0.5 kcal/mol
  N=C(N)CN([S-])[SH2+]   activation energy 43.5 ± 0.5 kcal/mol   reaction energy 38.9 ± 0.5 kcal/mol
  NC(N)=CN(S)S   activation energy 62.6 ± 0.5 kcal/mol   reaction energy 7.3 ± 0.5 kcal/mol
  NC1CN(S)SN1   activation energy 75.6 ± 0.5 kcal/mol   reaction energy 6.0 ± 0.5 kcal/mol

CNC1=C=CC(O)CO1
  C#CC(=O)NC.C=CO   activation energy 35.3 ± 0.6 kcal/mol   reaction energy -5.6 ± 0.6 kcal/mol
  C=O.CNC#C/C=C\O   activation energy 44.8 ± 0.6 kcal/mol   reaction energy 14.2 ± 0.6 kcal/mol
  CN=C=C=CC(O)CO   activation energy 55.5 ± 0.6 kcal/mol   reaction energy 0.2 ± 0.6 kcal/mol
  C#CC(NC)OCC=O   activation energy 58.3 ± 0.8 kcal/mol   reaction energy 3.1 ± 0.6 kcal/mol
  CNC#CCC(O)C=O   activation energy 60.2 ± 0.6 kcal/mol   reaction energy -9.8 ± 0.6 kcal/mol
  C=C=C(NC)OCC=O   activation energy 63.5 ± 0.6 kcal/mol   reaction energy -1.5 ± 0.6 kcal/mol
  CNC1=C2CC(CO2)O1   activation energy 66.9 ± 0.7 kcal/mol   reaction energy 13.6 ± 0.6 kcal/mol

C=C(F)[C@@H](C[C@@H](C)CC)ON
  CCC(C)C/C=C(\C)F.N=O   activation energy 47.0 ± 0.8 kcal/mol   reaction energy 23.1 ± 0.8 kcal/mol
  C=C(N)F.CCC(C)CC=O   activation energy 66.1 ± 0.8 kcal/mol   reaction energy -28.7 ± 0.8 kcal/mol
  C=C=C(CC(C)CC)ON.F   activation energy 82.4 ± 0.8 kcal/mol   reaction energy 25.2 ± 0.8 kcal/mol
  CC[C@@H]1CC[C@@H](F)[C@H](ON)C1   activation energy 123.1 ± 0.8 kcal/mol   reaction energy -22.0 ± 0.8 kcal/mol

C/C(N)=C(/C#N)P(CO)#[N+][O-]
  C/C(N)=C(C#N)\P=N\O.C=O   activation energy 23.4 ± 2.1 kcal/mol   reaction energy 11.8 ± 2.1 kcal/mol
  CC(=N)C(=C=N)P(CO)#[N+][O-]   activation energy 48.0 ± 2.1 kcal/mol   reaction energy 27.6 ± 2.1 kcal/mol

CC#C/C(=C/P)OCO
  C=O.CC#C/C(O)=C/P   activation energy 50.5 ± 0.6 kcal/mol   reaction energy 15.0 ± 0.6 kcal/mol
  CC=C=C=CP.O=CO   activation energy 52.0 ± 0.6 kcal/mol   reaction energy 1.7 ± 0.7 kcal/mol
  CC=C=C(C=P)OCO   activation energy 60.4 ± 0.6 kcal/mol   reaction energy 2.2 ± 0.6 kcal/mol
  C/C=C1/OCO/C1=C\P   activation energy 64.1 ± 0.6 kcal/mol   reaction energy -22.0 ± 0.6 kcal/mol
  C=C=C=C(CP)OCO   activation energy 68.1 ± 0.6 kcal/mol   reaction energy 10.6 ± 0.6 kcal/mol

C=CC(C#CC)CBr
  C=C=C1[C@@H](C)[C@@H]1CBr   activation energy 55.9 ± 0.6 kcal/mol   reaction energy 13.4 ± 0.6 kcal/mol
  C=C=C1[C@@H](C)[C@H]1CBr   activation energy 56.4 ± 0.6 kcal/mol   reaction energy 14.2 ± 0.6 kcal/mol
  Br.C=CC(=C)C#CC   activation energy 56.9 ± 0.6 kcal/mol   reaction energy 12.9 ± 0.6 kcal/mol
  CC1=CC(CBr)=CC1   activation energy 67.4 ± 0.6 kcal/mol   reaction energy -36.3 ± 0.6 kcal/mol
  C#C.CC=C=CCBr   activation energy 71.4 ± 0.6 kcal/mol   reaction energy 39.3 ± 0.6 kcal/mol
  CC1=CC(CBr)C=C1   activation energy 74.5 ± 0.6 kcal/mol   reaction energy -34.4 ± 0.6 kcal/mol